Isomers by computed energy, kJ/mol (gas phase, electronic energies; best shapes found; from a machine-learned potential, ±3 kJ/mol)

isomer,energy
CC=C=C/C(=C/N)C(C)N,0
C/C=C(\C=C=C(C)N)CN,8
CC#C/C=C(/CN)C(C)N,14
CC=C=C[C@@]1(CN)N[C@H]1C,62

isomer,energy
N/C(CO)=C1/NPCO1,0
N/C(=C/N=P\CO)CO,26
C=[PH](O)N=C=C(N)CO,91
NC(=C=NPCO)CO,101
NC(C#[N+][P-]CO)CO,129

isomer,energy
CC(=N)C(N)=C=CCl,0
C/C(N)=C(/N)C#CCl,39
C=C([NH3+])C(N)=C=[C-]Cl,268

isomer,energy
C[C@@H]1C[C@](C)(O)C=C1S,0
CCCC(C)(O)C=C=S,84
CCCC(C)(O)C#CS,144

isomer,energy
N#CCCC(=S)Br,0
N#CC/C=C(/S)Br,25
N#CCC[C]SBr,92
C=C=NSC(=C)Br,170

isomer,energy
CC(F)C(Br)(C=O)C=O,0
CC(C=O)(C=O)C(F)Br,6
CC(F)O/C=C(\Br)C=O,18